Computed reactions, easiest found (electronic energies, gas phase; reactants and products apart; ±0.8 kcal/mol)

{"reactant": "N=CC=C=CO.O=C(Cl)/N=N\\Br", "reactions_kcal_mol": [{"product": "N=C/C=C(/C=O)C(O)(Cl)/N=N\\Br", "reaction_energy": -35.8, "barrier": 16.6, "type": "addition"}, {"product": "OC=C=CC1NN(Br)N=C(Cl)O1", "reaction_energy": 6.8, "barrier": 35.1, "type": "[4+2] cycloaddition"}, {"product": "N=CC=C=COC(O)(Cl)/N=N\\Br", "reaction_energy": -3.2, "barrier": 40.1, "type": "addition"}]}

{"reactant": "CC#CCN(C)SN", "reactions_kcal_mol": [{"product": "C=C=CC.C=NSN", "reaction_energy": 18.3, "barrier": 54.6}, {"product": "C/C=C1\\CN(C)SN1", "reaction_energy": -14.2, "barrier": 64.8}, {"product": "C=C=[C-]C[NH+](C)SN", "reaction_energy": 63.3, "barrier": 67.7, "type": "[1,5] hydrogen shift"}]}

{"reactant": "C=CC(=C)OC.C[Si](C)(Cl)CC=O", "reactions_kcal_mol": [{"product": "CO/C(C)=C/CC(=O)C[Si](C)(C)Cl", "reaction_energy": -29.4, "barrier": 40.2, "type": "addition"}, {"product": "C=CC(=C)OC.C[Si](C)(Cl)/C=C\\O", "reaction_energy": 6.5, "barrier": 65.9, "type": "hydrogen shift, carried by another molecule"}]}